Easiest reactions found, calculated (gas phase, electronic energies; products apart; machine-learned potential, ±0.6 kcal/mol)

Reactant: N[C@]1(O)[C@@H](O)SC[C@@]1(F)C=O
Product: N.O=C[C@]1(F)CS[C@H](O)C1=O
Barrier: 43.0 kcal/mol
Reaction energy: 19.3 kcal/mol

Reactant: N[C@]1(O)[C@@H](O)SC[C@@]1(F)C=O
Product: N=C(O)C(O)SC/C(F)=C/O
Barrier: 47.7 kcal/mol
Reaction energy: 17.1 kcal/mol

Reactant: N[C@]1(O)[C@@H](O)SC[C@@]1(F)C=O
Product: N[C@]1(O)[C@H]2O[C@H](O)[C@]1(F)CS2
Barrier: 48.4 kcal/mol
Reaction energy: 2.6 kcal/mol

Reactant: N[C@]1(O)[C@@H](O)SC[C@@]1(F)C=O
Product: N[C@](O)(C=O)[C@](F)(C=O)CS
Barrier: 52.2 kcal/mol
Reaction energy: 15.1 kcal/mol

Reactant: N[C@]1(O)[C@@H](O)SC[C@@]1(F)C=O
Product: N=C1[C@@H](O)SC[C@@]1(F)C=O.O
Barrier: 60.3 kcal/mol
Reaction energy: 19.7 kcal/mol

Reactant: N[C@]1(O)[C@@H](O)SC[C@@]1(F)C=O
Product: F.N[C@@]1(O)C(C=O)=CS[C@@H]1O
Barrier: 67.1 kcal/mol
Reaction energy: 5.8 kcal/mol

Reactant: OC[C@](F)(P)[C@@H](S)CCl
Product: F.OCC(=P)C(S)CCl
Barrier: 52.6 kcal/mol
Reaction energy: 8.5 kcal/mol

Reactant: OC[C@](F)(P)[C@@H](S)CCl
Product: C=C(S)C(F)(P)CO.Cl
Barrier: 59.5 kcal/mol
Reaction energy: 14.8 kcal/mol

Reactant: OC[C@](F)(P)[C@@H](S)CCl
Product: O[C@@](P)(CF)[C@@H](S)CCl
Barrier: 70.9 kcal/mol
Reaction energy: -0.6 kcal/mol

Reactant: OC[C@](F)(P)[C@@H](S)CCl
Product: CCl.OCC(F)(P)C=S
Barrier: 83.8 kcal/mol
Reaction energy: 21.7 kcal/mol

Reactant: OC[C@](F)(P)[C@@H](S)CCl
Product: C=O.F[C@@H](P)[C@@H](S)CCl
Barrier: 97.9 kcal/mol
Reaction energy: 17.8 kcal/mol

Reactant: NC1(Cl)OCO1
Product: Cl.N=C1OCO1
Barrier: 21.1 kcal/mol
Reaction energy: 6.5 kcal/mol

Reactant: NC1(Cl)OCO1
Product: C=O.NC(=O)Cl
Barrier: 28.0 kcal/mol
Reaction energy: -13.8 kcal/mol

Reactant: NC1(Cl)OCO1
Product: ClNC1OCO1
Barrier: 86.5 kcal/mol
Reaction energy: 32.4 kcal/mol